Calculated reactions (gas phase, electronic energies; relative to separate molecules; closed-shell steps only)

{
  "reactant": "CCCC(C)OC(=O)Cl",
  "reactions_kcal_mol": [
    {
      "product": "C/C=C/CC.O=C(O)Cl",
      "barrier": 45.0,
      "error": 0.6
    },
    {
      "product": "C=CCCC.O=C(O)Cl",
      "barrier": 45.9,
      "error": 0.7
    },
    {
      "product": "C[C@@H]1C[C@H](C)C(=O)O1.Cl",
      "barrier": 63.5,
      "error": 0.6,
      "type": "loss of hydrogen chloride"
    },
    {
      "product": "CC[C@@H](Cl)[C@@H](C)OC=O",
      "barrier": 89.4,
      "error": 0.7
    },
    {
      "product": "C[C@@H](O)C[C@H](C)C(=O)Cl",
      "barrier": 93.9,
      "error": 0.7
    }
  ]
}

{
  "reactant": "CCc1ccco1.Oc1cs[nH]c1=S",
  "reactions_kcal_mol": [
    {
      "product": "CCC1=C[C@@H]([C@@H]2SNC(=S)C2=O)CO1",
      "barrier": 38.5,
      "error": 1.1,
      "type": "addition"
    },
    {
      "product": "CCC1=CC[C@@H]([C@@H]2SNC(=S)C2=O)O1",
      "barrier": 39.0,
      "error": 1.0,
      "type": "addition"
    },
    {
      "product": "CC[C@@H]1OC=C[C@H]1Oc1cs[nH]c1=S",
      "barrier": 44.2,
      "error": 1.0,
      "type": "addition"
    },
    {
      "product": "CCc1ccc(SC2=C(O)CSN2)o1",
      "barrier": 75.7,
      "error": 1.0,
      "type": "addition"
    }
  ]
}

{
  "reactant": "CN(CF)[C@@H]1C[C@](N)(O)CN1",
  "reactions_kcal_mol": [
    {
      "product": "CN(CF)C1CC(=O)CN1.N",
      "barrier": 44.6,
      "error": 0.8,
      "type": "loss of ammonia"
    },
    {
      "product": "CN(CF)C1CC(=N)CN1.O",
      "barrier": 53.5,
      "error": 0.8,
      "type": "loss of water"
    },
    {
      "product": "CNC(CC(N)=O)N(C)CF",
      "barrier": 74.5,
      "error": 0.8
    },
    {
      "product": "CN(CF)C1CC(O)=CN1.N",
      "barrier": 76.8,
      "error": 0.8,
      "type": "loss of ammonia"
    },
    {
      "product": "CNC(CC(=N)O)N(C)CF",
      "barrier": 82.8,
      "error": 0.8
    }
  ]
}

{
  "reactant": "CC(=O)[C@@H](C)[C@@H]1O[C@]1(N)O",
  "reactions_kcal_mol": [
    {
      "product": "CC(=O)[C@@H](C)[C@H](O)C(N)=O",
      "barrier": 16.3,
      "error": 0.7
    },
    {
      "product": "CC(=O)[C@@H](C)[C@H](O)C(=N)O",
      "barrier": 26.3,
      "error": 0.7
    },
    {
      "product": "CC(=O)[C@@H](C)[C@@H]1OC1=O.N",
      "barrier": 44.4,
      "error": 0.7,
      "type": "loss of ammonia"
    },
    {
      "product": "CC(=O)C(C)COC(N)=O",
      "barrier": 47.6,
      "error": 0.7
    },
    {
      "product": "CC(=O)/C(C)=C\\C(N)(O)O",
      "barrier": 62.0,
      "error": 0.7
    },
    {
      "product": "CC(=O)[C@@H](C)[C@@H]1OC1=N.O",
      "barrier": 63.8,
      "error": 0.7,
      "type": "loss of water"
    },
    {
      "product": "C/C(O)=C(/C)[C@@H]1O[C@]1(N)O",
      "barrier": 72.0,
      "error": 0.7,
      "type": "[1,3] hydrogen shift"
    }
  ]
}

{
  "reactant": "C/C=C\\C=C=O.CCC/C=C/P",
  "reactions_kcal_mol": [
    {
      "product": "CCC[C@@H]1[C@H](C)C=CC(=O)[C@H]1P",
      "barrier": 26.5,
      "error": 0.8,
      "type": "[4+2] cycloaddition"
    },
    {
      "product": "C/C=C\\CC(=O)C(C=P)CCC",
      "barrier": 34.8,
      "error": 0.8,
      "type": "addition"
    },
    {
      "product": "C/C=C\\[C@@H](C=O)[C@@H](C=P)CCC",
      "barrier": 36.0,
      "error": 2.2,
      "type": "addition"
    }
  ]
}

{
  "reactant": "CP/C=C(/C)O.SN1C=C1",
  "reactions_kcal_mol": [
    {
      "product": "C=C(O)[C@@H](PC)[C@@H]1CN1S",
      "barrier": 21.9,
      "error": 0.7,
      "type": "addition"
    }
  ]
}

{
  "reactant": "C=CNC(N)(CO)OC(=C)C",
  "reactions_kcal_mol": [
    {
      "product": "C=C/N=C(/N)CO.CC(C)=O",
      "barrier": 25.6,
      "error": 0.8,
      "type": "loss of acetone"
    },
    {
      "product": "C=C(C)OC(=N)CO.CC=N",
      "barrier": 45.5,
      "error": 0.8
    },
    {
      "product": "C=C(C)O[C@@]1(N)CO[C@@H](C)N1",
      "barrier": 47.8,
      "error": 0.8
    },
    {
      "product": "C=CN[C@@]1(N)COC[C@@H](C)O1",
      "barrier": 76.7,
      "error": 0.8
    }
  ]
}

{
  "reactant": "C[C@H](P)[C@@H](C)P",
  "reactions_kcal_mol": [
    {
      "product": "C=CC(C)P.P",
      "barrier": 66.5,
      "error": 0.4
    },
    {
      "product": "CC=P.CCP",
      "barrier": 81.1,
      "error": 0.4
    },
    {
      "product": "C.CC(P)C=P",
      "barrier": 87.4,
      "error": 2.0,
      "type": "loss of methane"
    },
    {
      "product": "CC(P)CCP",
      "barrier": 97.4,
      "error": 0.4
    }
  ]
}